[1,3] hydrogen shift, calculated (gas phase, no zero-point energy; closed-shell steps only; machine-learned potential, ±0.6 kcal/mol)

(reaction energy; kcal/mol)
C=C(Cl)C(=C)CC → C=C(Cl)/C(C)=C\C: -0.1
C/C(=C\CP)NN(C)C → C/C(CCP)=N\N(C)C: -7.2
CC(C)C1(OC(N)=O)OC1=O → CC(C)C1(OC(=N)O)OC1=O: +19.9
BOCP(C)CCCl → [BH3-]/[O+]=C/P(C)CCCl: +40.1
O=C1C[C@H]2C=N[C@]1(S)S2 → O=C1C[C@H]2C=[NH+][C@]1([S-])S2: +26.7
C/C=N/C(O)(Br)CC(C)=O → C=C(O)CC(O)(Br)/N=C/C: +13.7
COC=C=C(S)C(C)C → CO/C=C\C(=S)C(C)C: -17.7
C=C(C(=O)S)C(Br)CCC → C=C(C(O)=S)C(Br)CCC: +2.7
C/C=C/C(S)=C=C(C)N → C=C(N)/C=C(S)\C=C\C: -13.4
O=C(O)NCCS → OC(O)=NCCS: +21.3